Substitution at oxygen: 6 computed examples (gas phase, no zero-point energy; reactants and products apart; closed-shell steps only)

barrier, reaction energy in kcal/mol
C#CN.C=[O+][O-] | C=O.[NH2+]=C=C[O-] | 23.5 ± 2.0 | -85.0 ± 0.4
C#CP(C)C.C=[N+](C)[O-] | C#CP(C)(C)=O.C=NC | 36.7 ± 0.7 | -62.4 ± 0.6
C#C[N+](=O)[O-].P | C#CN=O.O=[PH3] | 37.0 ± 2.1 | -25.9 ± 0.4
C#CSC.C#[N+][O-] | C#N.C[S+]=C=C[O-] | 39.6 ± 0.5 | -24.5 ± 0.5
C#Cc1cccs1.C=[N+](C)[O-] | C#CC1=CC=CS1=O.C=NC | 52.7 ± 0.8 | +7.6 ± 0.8
C#C[N+](=O)[O-].N | C#CN=O.[NH3+][O-] | 70.5 ± 0.4 | +51.5 ± 0.4